Isomers by computed energy, kJ/mol (gas phase, electronic energies; best shapes found; from a machine-learned potential, ±3 kJ/mol)

| isomer | energy |
|---|---|
| C=CN(C)Cc1ccc(Cl)cc1 | 0 |
| C=C1C=CC(Cl)=CC1C/C=N/C | 92 |
| C/C=[N+](/C)[CH-]c1ccc(Cl)cc1 | 98 |
| CN1CC2=C[C@@H]3C(Cl)=C[C@H]2C[C@@H]31 | 271 |

| isomer | energy |
|---|---|
| C[C@](C#N)(CO)[C@@H](S)Br | 0 |
| C[C@@]1(CO)C(=N)S[C@H]1Br | 11 |
| C[C@H](CO)[C@H](Br)SC#N | 12 |
| C[C@@]1([C@@H](S)Br)COC1=N | 44 |

| isomer | energy |
|---|---|
| O=C=C=C1C=C(Cl)OCOC1 | 0 |
| C=C(C#CO)/C=C(\Cl)OC=O | 44 |
| O=C=CC1=C=C(Cl)OCOC1 | 72 |
| OC#CC1=C=C(Cl)OCOC1 | 207 |

| isomer | energy |
|---|---|
| C/N=C/C=C(/C)CCCO | 0 |
| C=C(C)C1CN(C)CCO1 | 12 |
| C=C(C)/C=C\N(C)CCO | 56 |
| CC1=CC(N(C)CCO)C1 | 88 |

| isomer | energy |
|---|---|
| C=C1CC(C)=CC1=N | 0 |
| CC1=CC(=N)C(C)=C1 | 1 |
| C=C1C=C(N)C(=C)C1 | 5 |
| C=C1C=C(C)C=C1N | 11 |
| C=CC/C(C)=C\C#N | 23 |
| C=C(C)CC(=C)C#N | 30 |

| isomer | energy |
|---|---|
| C[C@@H]1[C@@H]2C(=N)N1OC(=O)[C@H]2O | 0 |
| C=CC(C(O)=C=O)/C(N)=N/O | 34 |
| C[C@@H]1[C@@H](C(O)=C=O)C(=N)N1O | 75 |
| CC(CC(O)=C=O)N(O)C#N | 78 |